Calculated reactions and barriers (gas phase, electronic energies; reactants and products apart; machine-learned potential, ±0.7 kcal/mol)

CC(C)C1=CC(=O)O[C:2]1=[O:1].C[NH2:3]>>CC(C)C1=CC(=O)O[C:2]1([OH:1])[NH:3]C
broken N3–H4; formed O1–H4, C2–N3
Ea = 30 kcal/mol   ΔE -6 kcal/mol

CC(C)[C:2]1=CC(=O)O[C:1]1=O.C[NH2:3]>>CC(C)/[CH:2]=C/C(=O)O[C:1](=O)[NH:3]C
broken C1–C2, N3–H4; formed C1–N3, C2–H4
Ea = 66 kcal/mol   ΔE -10 kcal/mol

CC(C)C1=[CH:2]C(=O)OC1=[O:1].C[NH2:3]>>CC(C)C1=C([OH:1])OC(=O)[CH:2]1[NH:3]C
broken N3–H4; formed O1–H4, C2–N3
Ea = 75 kcal/mol   ΔE 6 kcal/mol

* * *

CO[C:1]1([Br:2])C=CCB([SiH3])[CH2:3]1>>CO[C:1]1=[CH:3]B([SiH3])CC=C1.[BrH:2]
broken C1–Br2, C3–H4; formed Br2–H4
Ea = 19 kcal/mol   ΔE 3 kcal/mol

C[O:1][C:2]1(Br)C=CC[B:3]([SiH3])[CH2:4]1>>C[O:1][B:3]([SiH3])C/C=C\[C:2](Br)=[CH2:4]
broken O1–C2, B3–C4; formed O1–B3
Ea = 23 kcal/mol   ΔE -13 kcal/mol

C[O:1][C:2]1(Br)C=C[CH2:3][B:4]([SiH3])C1>>C[OH+:1][B-:4]1([SiH3])C[C:2](Br)=CC=[CH:3]1
broken O1–C2, C3–H5; formed O1–B4, O1–H5
Ea = 43 kcal/mol   ΔE 2 kcal/mol

[SiH3][B:5]1C[C:3](Br)([O:2][CH3:1])C=[CH:4]C1>>[SiH3][B-:5]1([O+:2]=[CH2:1])C[C:3](Br)=C[CH2:4]C1
broken C1–H6, O2–C3; formed O2–B5, C4–H6
Ea = 54 kcal/mol   ΔE 5 kcal/mol

* * *

CC1=CC(=O)[O:2][C:1]1=O.N[NH2:3]>>C/C(=C/C(=O)[OH:2])[C:1](=O)[NH:3]N
broken C1–O2, N3–H4; formed C1–N3, O2–H4
Ea = 26 kcal/mol   ΔE -17 kcal/mol

CC1=C[C:1](=[O:2])OC1=O.N[NH2:3]>>CC1=C[C:1]([OH:2])([NH:3]N)OC1=O
broken N3–H4; formed C1–N3, O2–H4
Ea = 29 kcal/mol   ΔE -8 kcal/mol

CC1=CC(=O)O[C:2]1=[O:1].N[NH2:3]>>CC1=CC(=O)O[C:2]1([OH:1])[NH:3]N
broken N3–H4; formed O1–H4, C2–N3
Ea = 32 kcal/mol   ΔE -11 kcal/mol

C[C:2]1=[CH:1]C(=O)OC1=O.N[NH2:3]>>C[C@@H:2]1C(=O)OC(=O)[C@H:1]1[NH:3]N
broken N3–H4; formed C1–N3, C2–H4
Ea = 41 kcal/mol   ΔE -16 kcal/mol

C[C:2]1=CC(=[O:1])OC1=O.N[NH2:3]>>C[C:2]1([NH:3]N)C=C([OH:1])OC1=O
broken N3–H4; formed O1–H4, C2–N3
Ea = 67 kcal/mol   ΔE 3 kcal/mol

* * *

C(=[O:3])[OH:4].O=C1C=C(C[C:1]#[N:2])C(=O)O1>>O=C1C=C(C[C:1](=[NH:2])[O:3]C=[O:4])C(=O)O1
broken O4–H5; formed C1–O3, N2–H5
Ea = 23 kcal/mol   ΔE -2 kcal/mol

N#CCC1=C[C:1](=[O:2])OC1=O.O=C[OH:3]>>N#CCC1=C[C:1]([OH:2])([O:3]C=O)OC1=O
broken O3–H4; formed C1–O3, O2–H4
Ea = 47 kcal/mol   ΔE -1 kcal/mol